Calculated barriers (gas phase, electronic energies; relative to separate molecules; machine-learned potential)

reaction, barrier (kJ/mol)
O=C1CC1CCCCl -> C=C(O)/C=C\CCCl | 187 ± 2
O=C1CC1CCCCl -> C=CCCCCl.[C-]#[O+] | 187 ± 9
O=C1CC1CCCCl -> C=CCCl.OC1=CC1 | 316 ± 2
C=C(C)C(=O)C(C)(CO)OC -> C=C(C)/C(O)=C(\C)OC.C=O | 180 ± 2
C=C(C)C(=O)C(C)(CO)OC -> C=C(C)/C(O)=C(\C)CO.C=O | 248 ± 2
C=C(C)C(=O)C(C)(CO)OC -> CO[C@@]1(C)COC[C@H](C)C1=O | 268 ± 2
C=C(C)C(=O)C(C)(CO)OC -> C=C(C)C(=O)/C(C)=C/O.CO | 324 ± 2
C=C(C)C(=O)C(C)(CO)OC -> CO[C@@]1(C)C(=O)[C@H](C)C[C@H]1O | 387 ± 2
CC(CN(C)N)N=O -> CC1CN(C)NN1O | 165 ± 2
CC(CN(C)N)N=O -> C/N=C/C(C)N=O.N | 285 ± 2
CC(CN(C)N)N=O -> C=NCC(C)N=O.N | 305 ± 3
CC[C@@](O)(F)[C@H](N)O -> CCC(O)(F)C=O.N | 155 ± 2
CC[C@@](O)(F)[C@H](N)O -> CCC(=O)C(N)O.F | 187 ± 2
CC[C@@](O)(F)[C@H](N)O -> CCC(O)(F)C=N.O | 265 ± 2
C=C/C(C)=C/Cl.CC1=C=C(N)S1 -> CC1=CC[C@@]2(N)SC(C)=C2[C@H]1Cl | 81 ± 4
C=C1O[C@@]1(C)[C@H](C)C(C)=O -> C=C(O)C(=C)C(C)C(C)=O | 208 ± 2